Isomers by computed energy, kcal/mol (gas phase, electronic energies; best shapes found; machine-learned potential, ±0.6 kcal/mol)

| isomer | energy |
|---|---|
| C[C@]1(O)CC[C@H]2CCC[C@]21C | 0.0 |
| C[C@H]1C[C@]2(C)[C@H]1CC[C@]2(C)O | 17.1 |
| C=C[C@@H]1CC[C@](C)(O)C1(C)C | 17.6 |
| C=CC(CCC(C)=O)C(C)C | 20.6 |
| C=C(C)C(C)(O)CC/C=C/C | 32.7 |
| C=CCCCC(C)(O)C(=C)C | 36.2 |

| isomer | energy |
|---|---|
| CN(Cc1ccco1)N=O | 0.0 |
| CN(/C=C/C=C\C=O)N=O | 10.8 |
| CN(C=C=C/C=C\O)N=O | 33.6 |

| isomer | energy |
|---|---|
| CN1[C@@H](O)OC[C@@]1(C)C=O | 0.0 |
| CO[C@@H]1OC[C@@H](C=O)N1C | 13.4 |
| C=C(C=O)N(C)C(O)OC | 16.2 |
| C[NH+]1/C(=C\[O-])CCOC1O | 22.2 |

| isomer | energy |
|---|---|
| CC(C)(Cl)C1(F)C=CCO1 | 0.0 |
| CC1(C)C=CCOC1(F)Cl | 1.2 |
| CC(C)(Cl)C1=CC(F)CO1 | 4.2 |
| CC(C)(Cl)C1(F)C=C[CH-][OH+]1 | 71.8 |

| isomer | energy |
|---|---|
| NC1C=CCS1 | 0.0 |
| C=CC(=S)CN | 15.5 |
| NCC1=CCS1 | 19.6 |

| isomer | energy |
|---|---|
| CC(=O)NCN(C)N=O | 0.0 |
| C/C(O)=N\CN(C)N=O | 15.2 |
| C=C(O)NCN(C)N=O | 26.5 |